Addition: 15 computed examples (gas phase, electronic energies; relative to separate molecules; closed-shell steps only; ±0.6 kcal/mol)

(barrier, reaction energy; kcal/mol)
Br.C=C=CCl | C/C(Br)=C/Cl | 39 | -35
C=C=CN.c1ccoc1 | NC#CCC1C=COC1 | 46 | -5
C=C=C.C=CN(C)C | C#CCC(C)N(C)C | 37 | -19
CSC(N)C=O.FC(F)=C1CS1 | CS[C@@H](N)[C@@H](O)C(F)(F)C1=CS1 | 49 | 4
C=C=COc1ccccc1.S | C=C=COC1(S)C=CC=CC1 | 54 | 14
C=C=CCl.C=P(C)(C)C | C=C=C(Cl)P(C)(C)(C)C | 13 | -7
C=C=CC(=C)C.CC(=O)O | C=C(C)CC(=C)OC(C)=O | 35 | -23
C=C=CN.O=CO | C#CC(N)C(O)O | 39 | -2
C=C=CCC.C=CO | CCC#CCCCO | 37 | -23
C=C/C=C/OC.C=C=CF | CO/C=C/C(C)CC#CF | 43 | -10
BC.C=C=Cc1ccco1 | C=C/C=C1\OC=CC1BC | 39 | -33
C=C=CSC.O=CO | CS/C=C/COC=O | 61 | -25
Br.C=C=Cc1ccco1 | C=C=C[C@@H]1OC=C[C@H]1Br | 32 | 0
C#N.C=C=CF | C#CC(F)N=C | 40 | -5
C/C=C(\F)C=O.[C-]#[N+]CNC=O | [C-]#[N+]CN(C=O)C(F)(C=O)CC | 63 | -15